Computed reactions and their energies (gas phase, no zero-point energy; reactants and products apart; closed-shell steps only; machine-learned potential, ±0.7 kcal/mol)

CCC1(CO)N=C1C
1. C=O.CCC1=C(C)N1; energy change 53.9 kcal/mol  (loss of formaldehyde)
2. CC[C@@]12CO[C@]1(C)N2; energy change 7.0 kcal/mol
3. C=O.CCC1=NC1C; energy change 23.2 kcal/mol  (loss of formaldehyde)
4. C/C=C(\CO)C(C)=N; energy change -21.7 kcal/mol
5. C=C.CC1=C(CO)N1; energy change 62.9 kcal/mol  (loss of ethylene)

C/N=C/CO.C=P(C)(C)C
1. C/N=C/COP(C)(C)(C)C; energy change -19.7 kcal/mol  (addition)

C/N=C/[SiH3].NO
1. C=NC.NO[SiH3]; energy change -21.9 kcal/mol

C/N=C\C#N.c1cc[nH]c1
1. C=N[C@@H](C#N)[C@H]1C=CNC1; energy change 0.1 kcal/mol  (addition)
2. C=N[C@@H](C#N)[C@@H]1C=CNC1; energy change 1.0 kcal/mol  (addition)
3. C/N=C(\C#N)C1C=CCN1; energy change -0.3 kcal/mol  (addition)
4. CN1C=C=N[C@@H]2C=CN[C@@H]21; energy change 45.1 kcal/mol  ([4+2] cycloaddition)
5. CN1C=C=N[C@@H]2NC=C[C@@H]21; energy change 43.0 kcal/mol  ([4+2] cycloaddition)
6. C/N=C\C(=N)n1cccc1; energy change -8.1 kcal/mol  (addition)
7. CN(C=C=N)c1ccc[nH]1; energy change 10.1 kcal/mol  (addition)